Calculated reaction energies (gas phase, no zero-point energy; products apart; closed-shell steps only; machine-learned potential, ±1.5 kJ/mol)

C/C(=C(\[NH:1]C)[SiH3:2])C(C)C → C[C-](C([NH2+:1]C)=[SiH2:2])C(C)C ([1,3] hydrogen shift): broken Si2–H3; formed N1–H3; ΔE = +186 kJ/mol

CC(C)/[C:2](C)=C(\[SiH3])[NH:1]C → CC(C)[CH:2](C)/C([SiH3])=[N:1]/C ([1,3] hydrogen shift): broken N1–H3; formed C2–H3; ΔE = -8 kJ/mol

CN/[C:1]([SiH3:2])=[C:3](\C)C(C)C → CN[C@H:1]1[SiH2:2][C@@:3]1(C)C(C)C (rearrangement): broken Si2–H4; formed C1–H4, Si2–C3; ΔE = +63 kJ/mol

C[SiH2:1]C=[C:2]=N → C/[SiH:1]=C/[CH:2]=N ([1,3] hydrogen shift): broken Si1–H3; formed C2–H3; ΔE = +62 kJ/mol

C[SiH2:1]C=C=[NH:2] → C/[SiH:1]=C\C#[N:2].[H:3][H:4] (loss of hydrogen): broken Si1–H3, N2–H4; formed H3–H4; ΔE = +122 kJ/mol

C[SiH2:1][CH:2]=C=[NH:3] → C[SiH2:1][NH:3]C#[CH:2] ([1,3] shift of a group): broken Si1–C2; formed Si1–N3; ΔE = +25 kJ/mol

C[SiH2][CH:1]=C=[NH:2] → C[SiH2][CH2:1]C#[N:2] (rearrangement): broken N2–H3; formed C1–H3; ΔE = -91 kJ/mol

C(=[CH:3][SiH2:2][CH3:1])=[NH:4] → C(#[CH:3])[NH2:4].[CH2:1]=[SiH2:2] (fragmentation): broken C1–H5, Si2–C3; formed N4–H5; ΔE = +307 kJ/mol

C[SiH2][CH:1]=C=[NH:2] → C[SiH2][C:1]#C[NH2:2] (rearrangement): broken C1–H3; formed N2–H3; ΔE = +37 kJ/mol